[R]CN=C=N with 1,3-butadiene (addition): computed barriers against R (gas phase, no zero-point energy; relative to separate molecules; closed-shell steps only; lowest routes found; machine-learned potential, ±0.7 kcal/mol)

R = vinyl: C=CC=C.C=CCN=C=N → C=CCCN=C=NCC=C

| R | barrier (kcal/mol) | reaction energy (kcal/mol) |
|---|---|---|
| trifluoromethyl | 59 | -14 |
| cyanomethyl | 60 | -15 |
| methyl | 60 | -15 |
| H | 61 | -15 |
| vinyl | 63 | -14 |